Loss of formaldehyde, calculated reaction energy and barrier (gas phase, no zero-point energy; products apart; closed-shell steps only; machine-learned potential)

reaction energy, barrier in kcal/mol
- C=NC(CP)(OC)C(=O)CO → C=NC(C=O)(CP)OC.C=O: 27.8 ± 0.8, 109.4 ± 0.8
- CC(C)(N)COCN → C=O.CC(C)(N)CN: 16.3 ± 0.6, 76.7 ± 0.6
- CN(CO)CC1=CN1 → C=O.CNCC1=CN1: 18.3 ± 0.6, 39.9 ± 0.6
- COP(F)C(C)C → C=O.CC(C)PF: 40.4 ± 0.5, 72.6 ± 0.5
- OC/C=C\S → C=CS.C=O: 19.7 ± 0.4, 72.0 ± 0.3
- OC=C=NCO → C=O.N=C=CO: 18.1 ± 0.4, 52.3 ± 0.4